Computed reactions and their energies (gas phase, electronic energies; reactants and products apart; closed-shell steps only; machine-learned potential)

**O=C(Br)Cc1ccc(C(F)(F)F)cc1**

| product | reaction energy (kcal/mol) | kind |
|---|---|---|
| O/C(Br)=C/c1ccc(C(F)(F)F)cc1 | 17.7 ± 1.0 | [1,3] hydrogen shift |
| O=C(Br)/C=C1/C=CC(C(F)(F)F)=CC1 | 24.5 ± 1.0 | hydrogen shift |

---

**CCN(C)/C(CN)=C(\C)O**

| product | reaction energy (kcal/mol) | kind |
|---|---|---|
| C=C(C(C)=O)N(C)CC.N | 2.7 ± 0.7 | loss of ammonia |
| CCN(C)C(CN)C(C)=O | -6.9 ± 0.7 |  |

---

**COCOCN.CS**

| product | reaction energy (kcal/mol) | kind |
|---|---|---|
| CNCOCOC.S | 6.0 ± 0.6 |  |

---

**COCOCOC(F)(F)F**

| product | reaction energy (kcal/mol) | kind |
|---|---|---|
| COCOCF.O=C(F)F | 8.8 ± 0.7 |  |
| C=O.COCOC(F)(F)F | 16.3 ± 0.7 | loss of formaldehyde |
| COC.O=COC(F)(F)F | 4.7 ± 0.7 |  |
| C.O=COCOC(F)(F)F | -11.8 ± 0.7 | loss of methane |

---

**C=CC(C=O)C(C)C**

| product | reaction energy (kcal/mol) | kind |
|---|---|---|
| C=C/C=C/O.C=CC | 28.3 ± 0.3 | loss of propene |
| C/C=C/C=O.C=CC | 18.8 ± 0.3 | loss of propene |
| C/C=C\C=O.C=CC | 21.4 ± 0.3 | loss of propene |
| CC(C)C1=CCOC1 | 0.1 ± 0.3 |  |
| C=C/C(=C/O)C(C)C | 5.2 ± 0.3 | [1,3] hydrogen shift |
| CC(C)[C@H]1[C@H]2CO[C@H]21 | 37.0 ± 0.3 |  |

---

**CC#CC(=S)C(C)=N**

| product | reaction energy (kcal/mol) | kind |
|---|---|---|
| C=C=N.CC=C=C=S | 36.3 ± 0.6 |  |

---

**COCOCC(=O)O.O=CO**

| product | reaction energy (kcal/mol) | kind |
|---|---|---|
| COCOCC(O)(O)OC=O | 2.8 ± 0.4 | addition |
| COCOCC(=O)OC(O)O | -2.7 ± 0.4 | addition |
| COCOCC(=O)OC=O.O | 12.3 ± 0.4 |  |

---

**COCOCOC(C)=O.Cl**

| product | reaction energy (kcal/mol) | kind |
|---|---|---|
| COCOCOC(C)(O)Cl | 7.6 ± 0.7 | addition |
| CC(=O)Cl.COCOCO | 8.5 ± 0.7 |  |
| CC(=O)OCCl.COCO | 1.5 ± 0.7 |  |
| C.COCOCOC(=O)Cl | 5.5 ± 0.7 |  |